Isomers, calculated energies in eV (electronic energies, gas phase; best shapes found; ±0.02 eV)

CC(=O)CCBF < C/C(O)=C\CBF < C[C@@]1(O)C[C@@H]1BF < FBCCC1CO1
0.00, 0.46, 0.75, 1.23

CCN=C=NCC(C)=O < CCOC/C(C)=N\C#N < C=C(CO)N(C#N)CC < CCN(C#N)C1(C)CO1
0.00, 0.26, 0.35, 0.76

CC1(C)CC=NO1 < C=C(C)C/C=N/O < C=NOCC(=C)C < C=C(C)CCN=O
0.00, 0.65, 1.17, 1.36

C=C(O)C(N)=C(C)C < CC(C)(C)C(N)=C=O < CC1(C)CC(O)=C1N < CC(C)CC(O)=C=N
0.00, 0.14, 0.32, 0.77

CC1CBC[SiH2]1 < C=CCBC[SiH3] < BC[SiH2]CC=C
0.00, 0.82, 0.90

CBC[SiH](C)C < BC[Si](C)(C)C < CB[Si](C)(C)C
0.00, 0.05, 0.56

Cc1ccon1 < Cc1cnoc1 < C#C/C(C)=N/O < CC=C=CN=O < C#CC(C)N=O
0.00, 0.12, 1.96, 2.58, 2.79

C=C/C(N)=C/C#N < C=C(N)/C=C\C#N < C[C@H]1C(=N)[C@@H]1C#N < N#C[C@@H]1[C@@H]2C[C@]12N < N#C/C=C/C[C]N < N=C=CC1CC1=N
0.00, 0.22, 1.18, 1.62, 1.86, 2.33

C=CC1=NOC(C)(O)CC1 < C=C/C(CCC(C)=O)=[NH+]\[O-] < CC1=CC[C@@H](N=O)[C@H](C)O1 < C=CC(CCC(C)=O)N=O < C=C1CCC(N=O)CCO1
0.00, 0.45, 0.70, 1.01, 1.15

CC(=O)N/C(C[Si](C)(C)C)=N/O < CC1(O)NC(C[Si](C)(C)C)=NO1 < CC(=O)NC(C[Si](C)(C)C)N=O
0.00, 0.10, 0.85